Calculated reactions, lowest barriers found (gas phase, no zero-point energy; reactants and products apart; closed-shell steps only; machine-learned potential)

C=C(BN)C1=CCNCO1

| product | barrier (eV) | reaction energy (eV) | kind |
|---|---|---|---|
| C=CC(=O)C(=C)BN.C=N | 1.67 ± 0.03 | 1.10 ± 0.03 | retro-[4+2] cycloaddition |
| C=NCCC(=O)C(=C)BN | 2.15 ± 0.03 | 0.00 ± 0.03 |  |
| C=CC(OC=N)C(=C)BN | 3.40 ± 0.03 | 0.40 ± 0.03 |  |
| C/C(=[BH-]/N)C1=CC[NH+]=CO1 | 3.46 ± 0.09 | 1.78 ± 0.15 | [1,5] hydrogen shift |

* * *

C/C=C(/CS)SCCS

| product | barrier (eV) | reaction energy (eV) | kind |
|---|---|---|---|
| CCC1(SCCS)CS1 | 2.00 ± 0.03 | -0.04 ± 0.03 |  |
| C=CS.CCC(=S)CS | 2.12 ± 0.03 | 0.88 ± 0.03 |  |
| C=CC(=S)CS.CCS | 3.06 ± 0.03 | 0.85 ± 0.03 |  |
| C=CC(=C)SCCS.S | 3.08 ± 0.03 | 0.92 ± 0.03 | loss of hydrogen sulfide |
| CC=C=CS.SCCS | 3.52 ± 0.03 | 1.58 ± 0.03 |  |

* * *

CC(=C=O)CO.Cl[C@@H]1CO[C@H]1Br

| product | barrier (eV) | reaction energy (eV) | kind |
|---|---|---|---|
| CC(=C=O)CO[C@@H](Br)[C@H](Cl)CO | 2.63 ± 0.04 | -1.29 ± 0.04 |  |